Calculated relative energies of isomers, kJ/mol (gas phase, electronic energies; best shapes found; machine-learned potential, ±3 kJ/mol)

CC/N=C(/SC)C(=O)NP < C/C=N/C(SC)=C(\O)NP < CC[NH+]1PNC([O-])=C1SC < C/C=N/[C@]1(SC)O[C@H]1NP
0, 47, 73, 140